Easiest reactions found, calculated (gas phase, electronic energies; relative to separate molecules; machine-learned potential, ±0.8 kcal/mol)

**C1NC2=C1CS2.OC1OC=NP1**
1. C1=NP[C@H](O[C@@]23CN[C@@H]2SC3)O1; activation energy 45.7 kcal/mol; ΔE -53.9 kcal/mol  (addition)